Calculated relative energies of isomers, kcal/mol (electronic energies, gas phase; best shapes found; ±0.6 kcal/mol)

CCOC(F)CC < CCCC(F)CO < CCOCC(C)F
0.0, 0.5, 8.4

C=C(C)N[SiH2]N < C=C(C)N(N)[SiH3] < C=C(C)N([NH3+])[SiH2-]
0.0, 54.2, 103.4

C=N[Si](C)(N)C(C)C < C[SiH]1NCNC1(C)C < C=N[SiH](C)C(C)(C)N < C=N[Si-](C)C(C)(C)[NH3+]
0.0, 18.8, 31.2, 75.1

C=C/C(C)=C1/NCC1(C)Cl < C=C[C@@H](C)C1=NC[C@@]1(C)Cl < C=CC(C)/C(N=C)=C(/C)Cl < C[C@@H]1[C@@H](C)C12N=C[C@@]2(C)Cl
0.0, 2.4, 4.0, 10.5

CCc1ccc(Cl)o1 < C=C=C(CC)C(=O)Cl < CCC#CCC(=O)Cl < CCC#C/C=C(\O)Cl < CCC1=C=CC(Cl)O1
0.0, 17.4, 19.9, 31.9, 66.8

C=C1CCNC(=O)N1 < CC1=NC(=O)NCC1 < CC1=CCNC(O)=N1 < CC1=NC(O)=NCC1 < CC(=N)CCN=C=O < C/C(=C/CN)N=C=O < C=C/C(C)=N\C(=N)O
0.0, 5.8, 13.1, 14.6, 15.0, 21.5, 29.3